[4+2] cycloaddition, calculated (gas phase, no zero-point energy; relative to separate molecules; machine-learned potential)

barrier, reaction energy in kcal/mol
C=C/C(S)=C/C.SC1=C(Cl)OC1 | C[C@@H]1C(S)=CC[C@@]2(S)CO[C@@]12Cl | 22.3 ± 0.8 | -53.0 ± 0.9
F/C=C1\CC=N1.O=c1ccso1 | O=C1OS[C@@H]2[C@H]1[C@H]1CC(=N1)[C@H]2F | 27.8 ± 0.9 | 0.6 ± 0.8
C=C(C)C(N)=S.CC(=O)ONS | CC1=C(N)SC(C)(ONS)OC1 | 30.0 ± 0.8 | 11.0 ± 0.9
C=C(F)N=S.S=C1C(Br)=NN2SN12 | FC1=NSN2N3SN3C(=S)C2(Br)C1 | 1.8 ± 2.2 | -44.4 ± 2.2
O=C/C=C\O.S=C1CCCS1 | O[C@@H]1C=CO[C@]2(CCCS2)S1 | 14.0 ± 0.8 | -10.0 ± 0.8
C=C/C(S)=C/C.SC1=C(Cl)OC1 | C[C@@H]1C(S)=CC[C@]2(Cl)OC[C@]12S | 21.2 ± 0.8 | -50.4 ± 0.9
C=C1C/C1=C/C.OCC1=CC1 | C[C@@H]1C2=C(C2)C[C@@H]2C[C@@]21CO | 17.3 ± 0.5 | -56.2 ± 0.5
C=C(F)N=S.S=C1C(Br)=NN2SN12 | FC1=NSC2(SC1)C(Br)=NN1SN12 | 1.3 ± 2.2 | -53.0 ± 2.2